Computed reactions, easiest found (gas phase, no zero-point energy; relative to separate molecules; closed-shell steps only; ±1 kcal/mol)

{"reactant": "NCCC(=O)C(=O)Cc1ccc(F)cc1", "reactions_kcal_mol": [{"product": "NCCC(=O)C(C=O)c1ccc(F)cc1", "barrier": 63.1, "reaction_energy": 3.7}, {"product": "NCC[C@@]12O[C@H]3C=C(F)[C@@H]1C=C3CC2=O", "barrier": 84.3, "reaction_energy": 75.6}]}

{"reactant": "C/N=N\\C=O.COP(C)OC", "reactions_kcal_mol": [{"product": "COP(C)OCN(C)/N=C\\O", "barrier": 48.2, "reaction_energy": -32.8, "type": "addition"}, {"product": "C/N=N\\C(OC)OP(C)OC", "barrier": 70.9, "reaction_energy": -9.9}]}